Calculated reactions, lowest barriers found (gas phase, electronic energies; relative to separate molecules; products apart, ions in contact; closed-shell steps only; from a machine-learned potential)

**CC1=CC1(F)NCON**
* CC1=CC/1=N\CON.F, barrier 28.7 ± 0.6 kcal/mol, ΔE +16.9 ± 0.6 kcal/mol  (loss of hydrogen fluoride)
* C=NC1(F)C=C1C.NO, barrier 58.3 ± 0.7 kcal/mol, ΔE +16.7 ± 0.6 kcal/mol

**C/C(N)=C/OP.CO/N=N/C=O**
* CON/N=C\OPO/C=C(/C)N, barrier 30.9 ± 2.2 kcal/mol, ΔE -21.3 ± 0.8 kcal/mol  (addition)
* CO[C@@H](OP)[C@@](C)(N)/N=N\C=O, barrier 44.1 ± 0.9 kcal/mol, ΔE -35.1 ± 0.8 kcal/mol

**CP(C)/C(=C\NN)CNO**
* CP(C)/C(C=N)=C\NN.O, barrier 60.2 ± 0.7 kcal/mol, ΔE -31.4 ± 0.7 kcal/mol  (loss of water)

**CN(N)/C=C/NNCN**
* CN(N)CC=N.N=CN, barrier 36.2 ± 0.7 kcal/mol, ΔE -20.0 ± 0.6 kcal/mol
* CN(N)/C=C/N[N-]C[NH3+], barrier 57.6 ± 0.6 kcal/mol, ΔE +55.6 ± 0.6 kcal/mol  ([1,3] hydrogen shift)
* CN(N)/C=[C-]/N[NH2+]CN, barrier 67.1 ± 0.6 kcal/mol, ΔE +66.5 ± 0.6 kcal/mol  ([1,3] hydrogen shift)

**S=CC1CN=N1**
* C=CC=S.N#N, barrier 15.8 ± 2.0 kcal/mol, ΔE -62.9 ± 0.4 kcal/mol  (retro-[2+2] cycloaddition)
* C=N/N=C/C=S, barrier 29.8 ± 0.4 kcal/mol, ΔE -13.9 ± 0.4 kcal/mol  (ring opening)
* S[C@@H]1[C@@H]2C=NN12, barrier 50.3 ± 0.5 kcal/mol, ΔE +19.5 ± 0.4 kcal/mol

**C=NPCC.OC1NO1**
* C=N[PH2](CC)OC1NO1, barrier 30.2 ± 0.7 kcal/mol, ΔE +2.1 ± 0.6 kcal/mol  (addition)
* C=[N+]=PCC.NC([O-])O, barrier 36.7 ± 2.1 kcal/mol, ΔE +3.8 ± 2.1 kcal/mol
* C=N[PH]1(CC)NC(O)O1, barrier 37.1 ± 2.1 kcal/mol, ΔE -72.4 ± 0.6 kcal/mol